Easiest reactions found, calculated (gas phase, no zero-point energy; reactants and products apart; closed-shell steps only; machine-learned potential)

C/N=C(\SC)N1C(C)=CC1C
* C/C=C/C(C)=N/C(=N/C)SC, barrier 1.22 ± 0.03 eV   ΔE = -0.70 ± 0.03 eV  (ring opening)
* C=C/C=C(C)\N=C(\NC)SC, barrier 1.92 ± 0.03 eV   ΔE = -0.68 ± 0.03 eV
* C.C=NC(=S)N1C(C)=CC1C, barrier 2.95 ± 0.04 eV   ΔE = 0.26 ± 0.03 eV  (loss of methane)
CCOC(C)=C=CN
* C=C.CC(=O)/C=C\N, barrier 2.04 ± 0.03 eV   ΔE = -0.72 ± 0.02 eV  (loss of ethylene)
* CC#CC=N.CCO, barrier 2.17 ± 0.02 eV   ΔE = 0.73 ± 0.03 eV  (loss of ethanol)
* CC#CCN.CC=O, barrier 2.18 ± 0.03 eV   ΔE = 0.48 ± 0.02 eV  (loss of acetaldehyde)
* CCO/C(C)=C\C=N, barrier 2.18 ± 0.03 eV   ΔE = -0.71 ± 0.02 eV  ([1,3] hydrogen shift)
* CC/C(=C\N)C(C)=O, barrier 2.65 ± 0.02 eV   ΔE = -1.71 ± 0.02 eV  ([1,3] shift of a group)
* CC.CC(=O)C#CN, barrier 3.09 ± 0.09 eV   ΔE = 0.25 ± 0.02 eV  (loss of ethane)
* C=C.CC(O)=C=CN, barrier 3.20 ± 0.02 eV   ΔE = 0.83 ± 0.02 eV  (loss of ethylene)
* C=C=C=CN.CCO, barrier 3.33 ± 0.03 eV   ΔE = 1.20 ± 0.02 eV  (loss of ethanol)
* C.CCOC#CC=N, barrier 3.84 ± 0.02 eV   ΔE = 1.27 ± 0.02 eV  (loss of methane)
CN(F)C(N)=O.Cl/C=C1\NO1
* CN(F)C(N)(O)N1O/C1=C/Cl, barrier 1.41 ± 0.03 eV   ΔE = 0.18 ± 0.03 eV  (addition)
* CN(F)C(=N)OC1(CCl)NO1, barrier 2.22 ± 0.03 eV   ΔE = -0.66 ± 0.03 eV  (addition)
* CN(F)C(=N)O[C@@H](Cl)[C@@H]1NO1, barrier 2.48 ± 0.03 eV   ΔE = -0.26 ± 0.03 eV  (addition)
Cc1on(F)c(=O)c1Br
* CC1=C(Br)C2(F)ON2O1, barrier 1.27 ± 0.03 eV   ΔE = 0.24 ± 0.03 eV
* CC(=O)C1(Br)C(=O)N1F, barrier 1.39 ± 0.09 eV   ΔE = 0.40 ± 0.03 eV  ([1,3] shift of a group)
* CC(=O)/C(Br)=C1/ON1F, barrier 1.81 ± 0.03 eV   ΔE = 1.43 ± 0.03 eV  ([1,5] shift of a group)
C=C1OCO/C1=C(\N)F
* C=C=C([O-])C(=[NH2+])F.C=O, barrier 2.46 ± 0.03 eV   ΔE = 2.36 ± 0.03 eV  (retro-[3+2] cycloaddition)
* NC1(F)CC2=C1OCO2, barrier 2.62 ± 0.03 eV   ΔE = 1.32 ± 0.03 eV  (ring closure (ring of 4))
* C=C1OCOC1=C=N.F, barrier 2.74 ± 0.03 eV   ΔE = 1.14 ± 0.03 eV  (loss of hydrogen fluoride)
* CC1=C(C(=N)F)OCO1, barrier 2.74 ± 0.03 eV   ΔE = -0.49 ± 0.03 eV  ([1,5] hydrogen shift)
CP1CCOC1(C)N
* CC(=N)P(C)CCO, barrier 2.24 ± 0.02 eV   ΔE = 0.40 ± 0.02 eV
* C=C(N)P(C)CCO, barrier 2.25 ± 0.02 eV   ΔE = 0.54 ± 0.02 eV
* CPCCOC(C)=N, barrier 2.64 ± 0.03 eV   ΔE = 0.29 ± 0.02 eV
* C=C1OCCP1C.N, barrier 3.35 ± 0.02 eV   ΔE = 0.75 ± 0.02 eV  (loss of ammonia)
* C=CP(C)C(C)(N)O, barrier 3.51 ± 0.02 eV   ΔE = 0.49 ± 0.02 eV
* C.CP1CCOC1=N, barrier 3.63 ± 0.09 eV   ΔE = 0.43 ± 0.02 eV  (loss of methane)
C=C(Cl)OCO.C=c1ocn/c1=C\Cl
* OCO[C@@]1(Cl)Cc2ocnc2[C@H](Cl)C1, barrier 0.82 ± 0.04 eV   ΔE = -2.59 ± 0.04 eV  ([4+2] cycloaddition)
* OCO[C@@]1(Cl)CCc2ocnc2[C@@H]1Cl, barrier 1.00 ± 0.04 eV   ΔE = -2.47 ± 0.04 eV  ([4+2] cycloaddition)
CCN1SS1.N=C=CCOF
* CC/N=[SH]/SF.N#CC1CO1, barrier 0.79 ± 0.03 eV   ΔE = -2.15 ± 0.03 eV